Computed reactions and their energies (gas phase, electronic energies; relative to separate molecules; products apart, ions in contact; closed-shell steps only)

Reactions of CCC1=CO[C@H](CP)C[C@H]1S
- CC[C@H]1[C@H]2C[C@@H](CP)O[C@@H]1S2: ΔE 7.0 ± 0.8 kcal/mol
- CC[C@]12CO[C@H](CP)C[C@H]1S2: ΔE 1.2 ± 0.8 kcal/mol
- CCC1=COC(CP)C=C1.S: ΔE 20.6 ± 0.8 kcal/mol
- CC[C@@H](C=O)[C@H](S)/C=C/CP: ΔE 11.2 ± 0.8 kcal/mol
Reactions of C=C=NC(C)C(ON)=C(C)C
- C=CC(ON)=C(C)C.CC#N: ΔE -9.6 ± 0.8 kcal/mol
Reactions of C=CC(=C)OC(C)(F)C=O
- C[C@]1(F)OC2=CCO[C@H]1C2: ΔE 20.6 ± 0.7 kcal/mol
- C[C@]1(F)OC2=CCO[C@@H]1C2: ΔE 21.3 ± 0.7 kcal/mol
- C=C(F)C=O.C=CC(C)=O: ΔE 10.4 ± 0.7 kcal/mol
- CC(F)(C=O)OC1=CCC1: ΔE 8.4 ± 0.7 kcal/mol
- C[C@]1(F)OC2=CC[C@@H]1OC2: ΔE 31.9 ± 0.7 kcal/mol
- C=C[C@]1(C)O[C@](C)(F)C1=O: ΔE -5.8 ± 0.7 kcal/mol
- C=C[C@]1(C)O[C@@](C)(F)C1=O: ΔE -6.1 ± 0.7 kcal/mol
- C/C=C1\CC(=O)C(C)(F)O1: ΔE -25.0 ± 0.7 kcal/mol
Reactions of CC/C(CF)=C(/C)OC
- C=C(CC)C(=C)OC.F: ΔE 6.5 ± 0.6 kcal/mol
- C=C=C(CC)CF.CO: ΔE 29.7 ± 0.6 kcal/mol
- C/C=C(/CC)CF.C=O: ΔE 12.4 ± 0.6 kcal/mol
Reactions of CO[Si@]1(N)[BH2-][O+](C)[C@H]1O
- CO[BH2-][Si]([NH3+])(C=O)OC: ΔE -5.8 ± 0.6 kcal/mol
Reactions of Cn1cnc(C#N)n1
- CC1N=NC(C#N)=N1: ΔE 25.9 ± 0.6 kcal/mol
- Cn1ncnc1C#N: ΔE 0.5 ± 0.6 kcal/mol
- [C-]#[N+]/C(C#N)=N\NC: ΔE 52.5 ± 0.6 kcal/mol
- C/N=C/N=C=NC#N: ΔE 32.5 ± 0.6 kcal/mol
- [CH]/N=C(C#N)\N=N/C: ΔE 90.8 ± 0.6 kcal/mol
Reactions of C#CP1C=CC(O)=CS1
- OC1=CC=P2=C=CC1S2: ΔE 33.0 ± 2.1 kcal/mol
- C#C[C@H]1C=C(O)[C@H]2SP12: ΔE -1.8 ± 0.6 kcal/mol
Reactions of CC(C)[C@H]1O[C@@H]1C
- C=CC(O)C(C)C: ΔE -6.8 ± 0.3 kcal/mol
- CCC(=O)C(C)C: ΔE -23.7 ± 0.3 kcal/mol
- CC(=O)CC(C)C: ΔE -24.1 ± 0.3 kcal/mol
- CC(C)=CC(C)O: ΔE -9.9 ± 0.3 kcal/mol
- C[C@@H](O)[C@@H]1C[C@@H]1C: ΔE -1.5 ± 0.3 kcal/mol
- C/C=C/C.CC=O: ΔE 5.0 ± 0.3 kcal/mol
Reactions of CSC1(C)OCN=C=C1C
- C=O.CS/C(C)=C(/C)C#N: ΔE -27.9 ± 0.7 kcal/mol
- C=NC#CC.CSC(C)=O: ΔE -5.0 ± 0.7 kcal/mol
Reactions of C=C=C1CCO1.FC1=NCC1S
- FC1=NCC1SC/C=C1/CCO1: ΔE -42.0 ± 0.8 kcal/mol
- F[C@]1(C/C=C2/CCO2)N=C[C@H]1S: ΔE -41.5 ± 0.8 kcal/mol
- F[C@]1(C/C=C2\CCO2)N=C[C@@H]1S: ΔE -42.4 ± 0.8 kcal/mol
- FC1=C(S)CN1C/C=C1/CCO1: ΔE -27.8 ± 0.8 kcal/mol
Reactions of C#CSC#CF.CNCC(=S)Cl
- C#CS[C][C@]1(F)S[C@]1(Cl)CNC: ΔE -8.3 ± 0.9 kcal/mol
- C#CS/C=C(\F)S/C(Cl)=C/NC: ΔE -59.3 ± 0.8 kcal/mol
- C#C[S+]=C=CF.CN/C=C(\[S-])Cl: ΔE 2.1 ± 2.2 kcal/mol
- CNCC(Cl)(C#CF)SC=C=S: ΔE -35.9 ± 0.8 kcal/mol
Reactions of C#C/C(=C\CC)N(C)O
- C=C=C(/C=C\C)N(C)O: ΔE 0.7 ± 0.6 kcal/mol
- C=C=C(C1CC1)N(C)O: ΔE 8.5 ± 0.6 kcal/mol